Calculated reactions (gas phase, electronic energies; relative to the pair in contact; products in contact; ±0.5 kcal/mol)

reactant: C=C[O-:3].ClC[CH2:1][Cl:2]
product: C=C[O:3][CH2:1]CCl.[Cl-:2]
bonds: broken C1-Cl2; formed C1-O3
barrier: 14.2 kcal/mol
reaction energy: -22.6 kcal/mol

reactant: C=C[O-:4].Cl[CH2:1][CH2:2][Cl:3]
product: C=C[OH:4].Cl[CH:1]=[CH2:2].[Cl-:3]
bonds: broken C1-H5, C2-Cl3; formed H5-O4
barrier: 14.8 kcal/mol
reaction energy: -20.0 kcal/mol

reactant: ClC[CH2:1][Cl:2].[O-]C=[CH2:3]
product: O=C[CH2:3][CH2:1]CCl.[Cl-:2]
bonds: broken C1-Cl2; formed C1-C3
barrier: 19.3 kcal/mol
reaction energy: -43.7 kcal/mol